Computed reactions and their energies (gas phase, no zero-point energy; relative to separate molecules; ±0.9 kcal/mol)

reaction, reaction energy (kcal/mol)
C=C(O)[C-]1C2O[S+]12.C=CCP(C)O>>CP(O)C[C@@H]1CC(O)=C2SO[C@H]2C1  -37
C=C(O)[C-]1C2O[S+]12.C=CCP(C)O>>CC(C/C([O-])=C1/C2O[S+]12)CP(C)O  -35
C=C(O)[C-]1C2O[S+]12.C=CCP(C)O>>CP(O)CCCC/C([O-])=C1/C2O[S+]12  -33
C#CC/C([CH2+])=C\C(C)(C)C>>C#CCC(=C)C(C)[C+](C)C  -7
C#CC/C([CH2+])=C\C(C)(C)C>>C#CC/C(=C\[CH2+])C(C)(C)C  -4